Computed activation energies (gas phase, electronic energies; closed-shell steps only)

reaction, barrier (eV)
CSCP>>C=P.CS,2.43 ± 0.01
CSCP>>C=[PH2]SC,2.89 ± 0.09
CSCP>>C[PH2]1CS1,2.93 ± 0.01
CSCP>>C=S.CP,3.22 ± 0.09
CCOC(C)(CC)SCCO>>C/C=C(/C)OCC.OCCS,2.25 ± 0.03
CCOC(C)(CC)SCCO>>C=CSC(C)(CC)OCC.O,2.85 ± 0.03
CCOC(C)(CC)SCCO>>C=C(CC)SCCO.CCO,2.91 ± 0.03
CCOC(C)(CC)SCCO>>C=C.CCC(C)(O)SCCO,3.10 ± 0.03
CCOC(C)(CC)SCCO>>CCC(C)=S.CCOCCO,3.12 ± 0.03
CNC([SiH3])C(=O)Br>>CNC=C=O.[SiH3]Br,1.54 ± 0.02
CNC([SiH3])C(=O)Br>>Br.CNC([SiH3])=C=O,1.74 ± 0.02
CNC([SiH3])C(=O)Br>>CNC(C=O)[SiH2]Br,2.09 ± 0.02
CNC([SiH3])C(=O)Br>>C=N.O/C(Br)=C/[SiH3],2.71 ± 0.02
CNC([SiH3])C(=O)Br>>CN/C([SiH3])=C(/O)Br,3.04 ± 0.02
CPC(F)F>>C/P=C\F.F,2.58 ± 0.02
CPC(F)F>>C[PH](F)=CF,2.74 ± 0.02
CPC(F)F>>CP=C(F)F.[H][H],4.22 ± 0.02
CPC(F)F>>CF.FC=P,4.33 ± 0.02